Easiest reactions found, calculated (gas phase, no zero-point energy; reactants and products apart; closed-shell steps only; machine-learned potential)

reaction, reaction energy, barrier (kcal/mol)
NCO[C@@H](SN)[C@@H](O)C=O -> NCOC(C=O)SN.[C-]#[O+].[H][H] | 30.2 ± 0.7 | 62.5 ± 0.7
CNCC(C)(C=S)NC -> CNCC(C)([C-]=S)[NH2+]C | 49.2 ± 0.7 | 53.7 ± 0.6
CNCC(C)(C=S)NC -> CN.CN/C=C(\C)C=S | 3.0 ± 0.6 | 68.6 ± 0.7
C=C1CCC(C=O)=C1S -> C=C1CC/C(=C/O)C1=S | -1.5 ± 0.6 | 5.2 ± 0.6
C=C1CCC(C=O)=C1S -> CC1=C(S)C(C=O)=CC1 | -0.9 ± 0.6 | 74.9 ± 0.6
C=C1CCC(C=O)=C1S -> C=CCCC(=C=S)C=O | 23.6 ± 0.6 | 77.6 ± 0.7
C/C=C(\[SiH3])S.CC1=C2C(=S)C12 -> C[C@@H]1SC2=C3[C@H]2[C@]3(C)[C@@]1([SiH3])S | -8.0 ± 0.8 | 17.8 ± 0.8
O=C(F)C1=C2[C@@H]1[C@H]2S -> O=C(F)C1=C[C@@H]2S[C@H]12 | -42.8 ± 0.6 | 26.3 ± 0.6
O=C(F)C1=C2[C@@H]1[C@H]2S -> O=C(F)C1=CC/1=C/S | -20.3 ± 0.6 | 31.1 ± 0.6
O=C(F)C1=C2[C@@H]1[C@H]2S -> O=C(F)C1=CC(S)=C1 | -22.3 ± 0.6 | 45.2 ± 0.6
C[C@@H]1C[Si@H]1F.NC1(N=O)C=N1 -> C[C@@H]1C[C@H]2N([Si@H]1F)[C@@]2(N)N=O | -81.0 ± 0.8 | 20.9 ± 0.8
C[C@@H]1C[Si@H]1F.NC1(N=O)C=N1 -> C[C@@H]1C[Si@@H](F)[C@H]1/N=C(/N)N=O | -66.3 ± 2.1 | 23.1 ± 0.8
C/C=C\C#CCl.Cc1oc(=O)sc1O -> C/C=C\C(=C/Cl)C1(C)OC(=O)SC1=O | -58.3 ± 1.0 | 15.1 ± 1.0
C/C=C\C#CCl.Cc1oc(=O)sc1O -> CC=C=C=C(Cl)C1(O)OC(C)=C(O)S1 | 7.1 ± 1.0 | 51.5 ± 1.0
C=NC#CC=O.O=NO -> C=NC#CC(O)ON=O | -9.5 ± 0.6 | 19.6 ± 0.6
C=NC#CC=O.O=NO -> O=[N+](O)CN=C=C=C[O-] | 23.8 ± 0.6 | 24.2 ± 0.7
C=NC#CC=O.O=NO -> O=CC(=C=NCO)N=O | -41.8 ± 0.6 | 26.2 ± 0.6
C=NC#CC=O.O=NO -> C=N[C]C(O)(C=O)N=O | -12.1 ± 0.6 | 30.8 ± 0.6
C=C1NN(F)[C@@H](O)[C@@H]2CC=C12 -> C=C1NN=C(O)C2CC=C12.F | -36.9 ± 0.8 | 20.1 ± 0.8
C=C1NN(F)[C@@H](O)[C@@H]2CC=C12 -> C=CC1=CC(O)N(F)NC1=C | -12.6 ± 0.8 | 41.9 ± 0.8
NOC1(O)C[SiH2]OCO1 -> NOC(=O)C[SiH2]OCO | -6.5 ± 0.6 | 37.7 ± 0.6
NOC1(O)C[SiH2]OCO1 -> C=C(ON)OCO[SiH2]O | 1.2 ± 0.6 | 42.1 ± 0.7
NOC1(O)C[SiH2]OCO1 -> NO/C(O)=C/[SiH2]OCO | 16.8 ± 0.6 | 61.7 ± 0.6
NOC1(O)C[SiH2]OCO1 -> NC[SiH2]OCOC(=O)O | -39.6 ± 0.6 | 62.4 ± 2.1
NOC1(O)C[SiH2]OCO1 -> NO/C(O)=C\[SiH2]OCO | 18.8 ± 0.6 | 65.0 ± 0.6
COC(S)=C=S -> COC([S-])=C=[SH+] | 17.6 ± 0.5 | 32.9 ± 2.1
COC(S)=C=S -> C=[O+]/C(S)=C/[S-] | 23.4 ± 2.0 | 39.0 ± 0.4
COC(S)=C=S -> COC(=S)C=S | -21.9 ± 0.4 | 39.6 ± 2.0
COC(S)=C=S -> CO.S=C=C=S | 18.9 ± 2.1 | 41.1 ± 0.4
COC(S)=C=S -> C=O.SC#CS | 21.2 ± 0.4 | 51.0 ± 0.4
CC(C)=C1CCOC1=O -> C=C(C)C1=C(O)OCC1 | 22.3 ± 0.4 | 40.5 ± 0.4
CC(C)=C1CCOC1=O -> CC1(C)OC2=C1CCO2 | 60.4 ± 0.4 | 70.7 ± 0.4
CC(C)=C1CCOC1=O -> C=CC(C(=O)O)=C(C)C | 9.3 ± 0.4 | 86.6 ± 0.4
CC(C)=C1CCOC1=O -> CC(C)C(=C=O)CC=O | 26.5 ± 0.4 | 91.0 ± 0.4
CC(C)=C1CCOC1=O -> C=C(C)C(=C=O)CCO | 32.8 ± 0.4 | 92.6 ± 0.4